Loss of methane, calculated (gas phase, no zero-point energy; products apart; closed-shell steps only; machine-learned potential)

reaction energy, barrier in kcal/mol
C[C@@H](O)[C@@H](N)N(C)C → C.CN(C)C(N)C=O: 14.2 ± 0.6, 91.8 ± 0.6
CC(F)N/N=C\O → C.O/C=N\N=C\F: 13.0 ± 0.5, 97.2 ± 2.1
CC(N)(CO)CCO → C.N=C(CO)CCO: 14.4 ± 0.6, 89.1 ± 2.1
C/C(=N\C(C)C)C(C)(F)Cl → C.C=C(/N=C/C)C(C)(F)Cl: 20.7 ± 0.7, 78.0 ± 0.7
C[C@@H]1[C@H](O)C(=O)N(C)[C@@]1(C)O → C.C[C@H]1C(=O)N(C)C(=O)[C@H]1O: -2.1 ± 0.8, 88.2 ± 0.8
COC1(C)C(C)=C1CN → C.C=C1C(CN)=C1OC: 27.8 ± 0.6, 91.9 ± 0.7
C[Si](C)(C)COO → C.C[Si]1(C)COO1: -0.7 ± 0.5, 56.8 ± 0.5
CC/N=C(\CO)C(N)O → C.C=N/C(=C\O)C(N)O: 18.1 ± 0.6, 89.0 ± 0.6
C=C(CC)C(=O)NCC → C.C=NC(=O)C(=C)CC: 29.2 ± 0.6, 106.0 ± 0.6
CC1(C)CNC=C1Br → C.CC1=C(Br)C=NC1: 8.9 ± 0.6, 76.5 ± 0.6
COC1(C)C(C)=C1CN → C.COC1=C(C)C/1=C/N: 27.8 ± 0.6, 89.2 ± 0.7
CCC(C)(C)SC(C)O → C.CCC(C)(C)SC=O: 5.0 ± 0.6, 89.0 ± 0.7